Computed reactant, transition state and product (gas phase, no zero-point energy; from a machine-learned potential, ±0.6 kcal/mol)

CN1CPC(=C=O)C1 → C[NH+]1CP=C([C-]=O)C1 (hydrogen shift)

16
reactant, positions in Å
C 1.03 -1.68 0.59
N -0.03 -0.77 0.20
C -0.16 -0.65 -1.25
P -1.41 0.69 -1.53
C -0.73 1.48 -0.04
C -0.87 2.76 0.18
O -1.02 3.90 0.37
C 0.18 0.56 0.76
H 2.02 -1.36 0.22
H 0.82 -2.67 0.19
H 1.07 -1.75 1.67
H -0.48 -1.59 -1.68
H 0.78 -0.34 -1.73
H -2.47 -0.02 -0.90
H 1.23 0.88 0.64
H -0.06 0.54 1.82

16
transition state, 44 kcal/mol above the reactant
C 0.65 -1.80 0.64
N -0.10 -0.68 0.07
C -0.02 -0.44 -1.41
P -1.56 0.64 -1.46
C -0.70 1.57 -0.12
C -0.63 2.87 -0.09
O -0.62 4.04 -0.08
C 0.10 0.62 0.75
H 1.72 -1.65 0.52
H 0.35 -2.72 0.14
H 0.42 -1.88 1.70
H -0.17 -1.39 -1.92
H 0.92 0.03 -1.68
H -1.35 -0.59 -0.10
H 1.17 0.87 0.77
H -0.27 0.51 1.77

16
product, +34 kcal/mol relative to the reactant
C 0.87 -1.64 0.57
N -0.21 -0.73 0.11
C -0.26 -0.44 -1.39
P -1.67 0.76 -1.51
C -0.77 1.58 -0.12
C -0.32 2.80 -0.28
O -0.02 3.92 -0.43
C -0.22 0.60 0.86
H 1.83 -1.19 0.30
H 0.76 -2.60 0.07
H 0.81 -1.76 1.64
H -0.42 -1.39 -1.90
H 0.72 -0.03 -1.63
H -1.13 -1.14 0.29
H 0.80 0.80 1.17
H -0.85 0.44 1.73

Bond lengths, start to saddle to product (Å; atoms in order): P4-H14 1.42, 1.84, 2.68; N2-H14 2.78, 1.27, 1.02